Lowest calculated barriers found (gas phase, no zero-point energy; products apart, ions in contact; closed-shell steps only; from a machine-learned potential)

# CC#CCC(=S)OCOC(F)(F)F
  Cc1ccc(OCOC(F)(F)F)s1   Ea = 55.2 ± 0.9 kcal/mol   reaction energy -34.7 ± 0.9 kcal/mol
  CC1=C=CC(OCOC(F)(F)F)S1   Ea = 64.2 ± 0.9 kcal/mol   reaction energy 37.2 ± 0.9 kcal/mol
  CC#C/C=C(\S)OCOC(F)(F)F   Ea = 65.5 ± 0.9 kcal/mol   reaction energy 9.6 ± 0.9 kcal/mol
  CC#CC=C=S.OCOC(F)(F)F   Ea = 75.7 ± 0.9 kcal/mol   reaction energy 25.9 ± 0.9 kcal/mol

# C/C=C(/C)C(=S)ON
  C/C=C(/C)C(=O)SN   Ea = 39.0 ± 2.1 kcal/mol   reaction energy -38.0 ± 0.6 kcal/mol
  CCC(C)=C=S.N=O   Ea = 65.0 ± 0.6 kcal/mol   reaction energy 42.0 ± 0.6 kcal/mol

# COC(=S)Cc1cccs1
  C=C1SC=CC1C.O=C=S   Ea = 73.0 ± 0.7 kcal/mol   reaction energy -0.9 ± 0.7 kcal/mol
  CO.S=C=Cc1cccs1   Ea = 77.8 ± 0.7 kcal/mol   reaction energy 32.5 ± 0.7 kcal/mol
  COC(=S)/C=C1/CC=CS1   Ea = 92.2 ± 0.7 kcal/mol   reaction energy 13.2 ± 0.7 kcal/mol
  COC(=S)/C=C1\C=CCS1   Ea = 101.9 ± 0.7 kcal/mol   reaction energy 10.8 ± 0.7 kcal/mol
  COC(=S)C=C=C/C=C\S   Ea = 102.5 ± 0.7 kcal/mol   reaction energy 46.7 ± 0.7 kcal/mol

# FC(F)(F)COC(=S)C[SiH3]
  C=C=S.FC(F)(F)CO[SiH3]   Ea = 43.4 ± 0.7 kcal/mol   reaction energy 13.1 ± 0.7 kcal/mol
  O=C(C[SiH3])SCC(F)(F)F   Ea = 51.8 ± 0.7 kcal/mol   reaction energy -14.1 ± 0.7 kcal/mol
  FC(F)(F)CO/C(S)=C/[SiH3]   Ea = 58.9 ± 0.7 kcal/mol   reaction energy 15.3 ± 0.7 kcal/mol
  FC(F)(F)CO[SiH2]CC=S   Ea = 66.0 ± 0.7 kcal/mol   reaction energy -22.2 ± 0.7 kcal/mol
  OCC(F)(F)F.[SiH3]C=C=S   Ea = 76.2 ± 0.7 kcal/mol   reaction energy 27.4 ± 0.7 kcal/mol
  OCC(F)(F)F.[SiH2-]CC#[S+]   Ea = 78.3 ± 0.7 kcal/mol   reaction energy 78.1 ± 0.7 kcal/mol
  F.FC(F)=COC(=S)C[SiH3]   Ea = 78.6 ± 0.7 kcal/mol   reaction energy 35.1 ± 0.7 kcal/mol

# C=CN(C=O)C(O)C(=S)Br
  O=C/N=C/CS/C(Br)=C/O   Ea = 32.7 ± 0.7 kcal/mol   reaction energy 3.5 ± 0.7 kcal/mol
  C/C=N/C=O.O=CC(=S)Br   Ea = 42.7 ± 0.7 kcal/mol   reaction energy 20.1 ± 0.7 kcal/mol
  C=C/N=C/OS/C(Br)=C\O   Ea = 44.9 ± 0.7 kcal/mol   reaction energy 22.7 ± 0.7 kcal/mol
  C=C/N=C/OS/C(Br)=C/O   Ea = 45.4 ± 0.7 kcal/mol   reaction energy 25.6 ± 0.7 kcal/mol
  Br.C=CN(C=O)C=O.[C-]#[S+]   Ea = 48.0 ± 0.7 kcal/mol   reaction energy 40.6 ± 0.7 kcal/mol
  C=C/N=C\O.O=CC(=S)Br   Ea = 52.3 ± 0.8 kcal/mol   reaction energy 27.5 ± 0.7 kcal/mol
  C/C=N\C(O)=C(\Br)SC=O   Ea = 54.2 ± 0.7 kcal/mol   reaction energy 2.4 ± 0.7 kcal/mol
  C=CNC=O.O=CC(=S)Br   Ea = 60.9 ± 0.7 kcal/mol   reaction energy 13.5 ± 0.7 kcal/mol

# CS(=O)CO
  [CH2-][S+](O)CO   Ea = 51.6 ± 0.4 kcal/mol   reaction energy 29.2 ± 0.4 kcal/mol
  C=O.C[SH]=O   Ea = 52.1 ± 0.4 kcal/mol   reaction energy 28.4 ± 0.4 kcal/mol
  C[S+](O)[CH-]O   Ea = 53.0 ± 0.4 kcal/mol   reaction energy 32.4 ± 0.3 kcal/mol

# FC(CS)O/N=C1/NS1
  FC(CS)ON=C=[NH+][S-]   Ea = 33.9 ± 0.6 kcal/mol   reaction energy 19.5 ± 0.6 kcal/mol
  N#C[NH+]=S.[O-]C(F)CS   Ea = 45.2 ± 2.1 kcal/mol   reaction energy 10.0 ± 2.1 kcal/mol
  FC(CS)ON=C=NS   Ea = 55.9 ± 0.6 kcal/mol   reaction energy -4.2 ± 0.6 kcal/mol

# C#C[C@@H](C)[C@H](C)B(C)O
  C=C=CC.C=CB(C)O   Ea = 55.9 ± 0.6 kcal/mol   reaction energy 22.6 ± 0.7 kcal/mol
  C=C1C[C@H]1[C@H](C)B(C)O   Ea = 87.9 ± 2.1 kcal/mol   reaction energy 6.6 ± 0.6 kcal/mol
  C#C.C/C=C(\C)B(C)O   Ea = 99.5 ± 0.6 kcal/mol   reaction energy 24.7 ± 0.6 kcal/mol
  C#C.C=CC(C)B(C)O   Ea = 104.9 ± 0.6 kcal/mol   reaction energy 28.7 ± 0.6 kcal/mol